Calculated reaction energies (gas phase, no zero-point energy; reactants and products apart; ±0.02 eV)

Start: C#CC(=C)COCN
1. C#CC(=C)C.NC=O; ΔE = -0.56 eV
2. C#CC1CNCOC1; ΔE = -0.44 eV
3. CC1=C=CNCOC1; ΔE = +0.01 eV
4. C=C1COC(N)C1=C; ΔE = -1.45 eV
5. C#CC1(C)COCN1; ΔE = -0.41 eV
6. C=C1C=CNCOC1; ΔE = -1.29 eV

Start: CC[C@]1(C#N)C[C@H]1S
1. CCC(=C=N)CC=S; ΔE = +0.86 eV
2. CCC(C)(C#N)C=S; ΔE = -0.23 eV

Start: CC(=O)OC1=NC(C#N)CO1
1. C=C=O.N#CC1COC(=O)N1; ΔE = +0.62 eV  (loss of ketene)
2. CC(=O)OC(=O)/N=C(\C)C#N; ΔE = -0.22 eV
3. CC(=O)O/C=N/C(C#N)C=O; ΔE = +0.53 eV

Start: C/C(O)=C/C=N.CCNCSS
1. CCN(CSS)C(C)(O)CC=N; ΔE = -0.08 eV  (addition)
2. CCNCSS[C@H](C=N)[C@H](C)O; ΔE = -0.22 eV  (addition)